Calculated reactions, lowest barriers found (electronic energies, gas phase; products apart; ±2 kJ/mol)

C#C[C@@H]1N[C@@H]1C(=O)O
→ C#C/C=[NH+]\C=C(/[O-])O: activation energy 164 kJ/mol, ΔE = +2 kJ/mol
→ OC1=CNC=C=CO1: activation energy 183 kJ/mol, ΔE = +112 kJ/mol
→ C#CC1CN1.O=C=O: activation energy 331 kJ/mol, ΔE = -14 kJ/mol
→ O=C=CNC=C=CO: activation energy 381 kJ/mol, ΔE = +91 kJ/mol

CNCNC#CC=O
→ C[NH2+]CN=C=C=C[O-]: activation energy 173 kJ/mol, ΔE = +80 kJ/mol
→ CNCN=C=C=CO: activation energy 199 kJ/mol, ΔE = +25 kJ/mol
→ C#CC(=O)NCNC: activation energy 279 kJ/mol, ΔE = -72 kJ/mol
→ CN/C=N/C=C/C=O: activation energy 324 kJ/mol, ΔE = -156 kJ/mol